Isomers, calculated energies in kJ/mol (gas phase, electronic energies; best shapes found; ±2 kJ/mol)

FC1C=C(Cl)SC1 < FC1(Cl)C=CCS1 < FC1=CC(Cl)CS1 < F[C@@]12SC[C@@H]1[C@@H]2Cl
0, 2, 6, 131